Calculated relative energies of isomers, eV (gas phase, no zero-point energy; best shapes found)

| isomer | energy |
|---|---|
| N/C=N\C(=O)NS/N=C(/F)Br | 0.00 |
| N=C/N=C(\O)NS/N=C(/F)Br | 0.51 ± 0.03 |
| N/C=[NH+]\C([O-])=N\S/N=C(/F)Br | 0.72 ± 0.03 |

| isomer | energy |
|---|---|
| C[C@@H]1OC(=O)C(=O)S[C@@H]1O | 0.00 |
| CC(C=O)OC(=O)C(=O)S | 0.17 ± 0.03 |
| CC(C=O)OC(=O)C(O)=S | 0.24 ± 0.03 |
| C=CC(O)SC(=O)C(=O)O | 0.26 ± 0.03 |

| isomer | energy |
|---|---|
| CC(=O)C(N)(F)CO | 0.00 |
| C[C@@]1(O)OC[C@@]1(N)F | 0.47 ± 0.02 |
| C[C@@]1(O)N[C@@]1(F)CO | 1.16 ± 0.02 |

| isomer | energy |
|---|---|
| CC1=CCC(=O)C1 | 0.00 |
| CC1=CCC(O)=C1 | 0.42 ± 0.01 |
| CC1=CC=C(O)C1 | 0.45 ± 0.01 |
| C=C/C(C)=C\C=O | 0.86 ± 0.01 |
| C=C(C)/C=C\C=O | 0.98 ± 0.01 |
| C=C1C[C@@]2(O)C[C@@H]12 | 2.10 ± 0.01 |

| isomer | energy |
|---|---|
| C=CC(=C)/C(Cl)=C/Cl | 0.00 |
| Cl/C=C(\Cl)C1=CCC1 | 0.15 ± 0.02 |
| ClC/C(Cl)=C1/C=CC1 | 0.24 ± 0.02 |
| ClC/C(Cl)=C1\C=CC1 | 0.25 ± 0.02 |

| isomer | energy |
|---|---|
| CC(N)C(=O)C=N | 0.00 |
| CC(N)C1=CNO1 | 2.58 ± 0.02 |
| C[C@@H](N)[C@H]1[C]NO1 | 3.74 ± 0.02 |
| C[C@@H](N)[C@@H]1[C]NO1 | 3.78 ± 0.02 |

| isomer | energy |
|---|---|
| CC1=NCS1 | 0.00 |
| C=NC(C)=S | 0.10 ± 0.02 |
| C=NC(=C)S | 0.46 ± 0.02 |
| C/N=C1\CS1 | 0.66 ± 0.02 |
| C=[NH+]C(=C)[S-] | 1.10 ± 0.02 |

| isomer | energy |
|---|---|
| C=NC(O)(O)C=O | 0.00 |
| CN(O)C(=O)C=O | 0.92 ± 0.02 |
| CNOC(=O)C=O | 1.13 ± 0.02 |
| C/[N+]([O-])=C(/O)C=O | 1.25 ± 0.02 |
| CN1OC1(O)C=O | 1.76 ± 0.02 |
| C=NO/C(O)=C\O | 1.95 ± 0.02 |

| isomer | energy |
|---|---|
| CC1OCN=C1C=O | 0.00 |
| C=N/C=C/OC(C)=O | 0.18 ± 0.03 |
| C=COC/N=C/C=O | 1.02 ± 0.03 |
| C#C/N=C\OC(C)O | 1.41 ± 0.03 |
| CC1OC=C=NCO1 | 2.05 ± 0.03 |
| CC12OC=[C-][NH+]1CO2 | 3.08 ± 0.03 |

| isomer | energy |
|---|---|
| C=C1C[C@@H](C)CC[C@@H]1O | 0.00 |
| C=C(C=O)CC(C)CC | 0.40 ± 0.02 |
| C=CCC(C)CCC=O | 0.65 ± 0.02 |